Lowest calculated barriers found (gas phase, electronic energies; reactants and products apart; closed-shell steps only; from a machine-learned potential)

reactant: CCC(Cl)CC=S
product: C/C=C/Cl.C=CS
reaction energy: 27 ± 1 kcal/mol
barrier: 52 ± 1 kcal/mol

reactant: CCC(Cl)CC=S
product: CC/C=C/C=S.Cl
reaction energy: 13 ± 1 kcal/mol
barrier: 52 ± 1 kcal/mol

reactant: CCC(Cl)CC=S
product: C/C=C/CC=S.Cl
reaction energy: 19 ± 1 kcal/mol
barrier: 56 ± 1 kcal/mol

reactant: CCC(Cl)CC=S
product: C/C=C\CC=S.Cl
reaction energy: 20 ± 1 kcal/mol
barrier: 56 ± 1 kcal/mol

reactant: CCC(Cl)CC=S
product: C=CCC.S=CCl
reaction energy: 27 ± 1 kcal/mol
barrier: 57 ± 1 kcal/mol

reactant: CCC(Cl)CC=S
product: S[C@@H]1CC[C@@H](Cl)C1
reaction energy: -11 ± 1 kcal/mol
barrier: 64 ± 1 kcal/mol

reactant: CCC(Cl)CC=S
product: CC(Cl)CCC=S
reaction energy: -1 ± 1 kcal/mol
barrier: 71 ± 1 kcal/mol

reactant: CC1O/C1=C\N
product: C/C=C(/[O-])C=[NH2+]
reaction energy: -10 ± 1 kcal/mol
barrier: 22 ± 2 kcal/mol

reactant: CC1O/C1=C\N
product: C/C=C(\[O-])C=[NH2+]
reaction energy: -15 ± 1 kcal/mol
barrier: 26 ± 2 kcal/mol

reactant: CC1O/C1=C\N
product: C=C/C(O)=C/N
reaction energy: -26 ± 1 kcal/mol
barrier: 51 ± 1 kcal/mol

reactant: CC1=C(F)CCC1=S
product: C=C(F)/C(C)=C1\CS1
reaction energy: 32 ± 1 kcal/mol
barrier: 61 ± 1 kcal/mol

reactant: CC1=C(F)CCC1=S
product: CC1=C(F)CC=C1S
reaction energy: 11 ± 1 kcal/mol
barrier: 64 ± 1 kcal/mol

reactant: CC1=C(F)CCC1=S
product: CC1=C(S)CC=C1F
reaction energy: 9 ± 1 kcal/mol
barrier: 75 ± 1 kcal/mol

reactant: CC1=C(F)CCC1=S
product: C[C@@]12C(=S)C[C@@H]1[C@@H]2F
reaction energy: 38 ± 1 kcal/mol
barrier: 76 ± 2 kcal/mol

reactant: CC1=C(F)CCC1=S
product: C/C=C(\F)CC=C=S
reaction energy: 32 ± 1 kcal/mol
barrier: 82 ± 1 kcal/mol

reactant: CC1=C(F)CCC1=S
product: C/C=C(/F)C(C)=C=S
reaction energy: 30 ± 1 kcal/mol
barrier: 102 ± 1 kcal/mol

reactant: CN1C=CN1N=O.NC(O)CCl
product: CN1[C@@H](O[C@H](N)CCl)CN1N=O
reaction energy: -23 ± 1 kcal/mol
barrier: 38 ± 1 kcal/mol

reactant: C#CC(=O)N(CF)C(C)C
product: C=C=C=O.CC(C)=NCF
reaction energy: 35 ± 1 kcal/mol
barrier: 58 ± 1 kcal/mol

reactant: C#CC(=O)N(CF)C(C)C
product: C=NC(C)C.O=C=C=CF
reaction energy: 34 ± 1 kcal/mol
barrier: 58 ± 1 kcal/mol

reactant: C#CC(=O)N(CF)C(C)C
product: C=C=C=O.CC(C)/N=C/F
reaction energy: 32 ± 1 kcal/mol
barrier: 60 ± 1 kcal/mol

reactant: C#CC(=O)N(CF)C(C)C
product: C#C/C(O)=N/CF.C=CC
reaction energy: 35 ± 1 kcal/mol
barrier: 67 ± 1 kcal/mol

reactant: C#CC(=O)N(CF)C(C)C
product: C#CC(=O)NCF.C=CC
reaction energy: 21 ± 1 kcal/mol
barrier: 79 ± 1 kcal/mol

reactant: C#CC(=O)N(CF)C(C)C
product: CC(C)/C=C1/C(=O)N1CF
reaction energy: 18 ± 1 kcal/mol
barrier: 91 ± 1 kcal/mol

reactant: C#CC(=O)N(CF)C(C)C
product: CC(C)N1CC(F)=CC1=O
reaction energy: -37 ± 1 kcal/mol
barrier: 106 ± 1 kcal/mol

reactant: CC1(NN)C=N1.FC1=NC1Br
product: C[C@@]1(NN)CN1[C@@]1(F)N=C1Br
reaction energy: -35 ± 1 kcal/mol
barrier: 28 ± 1 kcal/mol